Addition: 10 computed examples (gas phase, no zero-point energy; relative to separate molecules; closed-shell steps only; ±3 kJ/mol)

barrier, reaction energy in kJ/mol
- CC(=O)/C=C/OC(C)=O.CS → CC(=O)OC(/C=C(/C)O)CS: 200, -66
- C=CC(=O)CC=O.[SiH4] → C/C=C(/CC=O)O[SiH3]: 111, -174
- CC(=O)/C=C\N.[SiH4] → CC(=O)C([SiH3])CN: 256, -73
- BO.CC(=O)/C=C/CF → C/C(O)=C/C(BO)CF: 170, -107
- CC(=O)/C=C\N.[SiH4] → CC(/C=C\N)O[SiH3]: 195, -110
- BO.C=CC(=O)COC(F)(F)F → BOC(O)(C=C)COC(F)(F)F: 154, -28
- C=CC(=O)CC(C)(C)C.S → CC(C)(C)C/C(O)=C/CS: 90, -51
- BO.CC(=O)/C=C/C(=O)O → BOC(C)(O)/C=C/C(=O)O: 157, -25
- CC(=O)/C=C/CF.c1c[nH]cn1 → CC(=O)C[C@@H](CF)[C@@H]1C=NC=N1: 189, -43
- C=CC(=O)CCc1ccccc1.F → O=C(CCF)CCc1ccccc1: 204, -51